Computed reactions, easiest found (gas phase, electronic energies; reactants and products apart; closed-shell steps only)

Start: CC[C@]12CC[C@H]1S2

| product | reaction energy (kcal/mol) | barrier (kcal/mol) | kind |
|---|---|---|---|
| CCC1=C(S)CC1 | +1.6 ± 0.5 | 53.2 ± 2.1 |  |
| CCC1(C=S)CC1 | +1.1 ± 0.5 | 57.7 ± 2.1 |  |
| C/C=C1/CCC1S | +3.0 ± 0.5 | 57.8 ± 0.5 |  |
| CCC1=CCC1S | +3.8 ± 0.5 | 58.0 ± 0.5 |  |
| CCC1(S)C=CC1 | +6.6 ± 0.5 | 62.8 ± 0.5 |  |
| CCC1CCC1=S | -2.8 ± 0.5 | 66.5 ± 2.1 |  |


Start: C[SiH2][C@H](C)[C@@H]1CC(C)(C)O1

| product | reaction energy (kcal/mol) | barrier (kcal/mol) | kind |
|---|---|---|---|
| C/C=C\CC(C)(C)O[SiH2]C | -28.7 ± 0.7 | 36.6 ± 0.7 |  |
| C=CC(C)[SiH2]C.CC(C)=O | +6.5 ± 0.7 | 58.0 ± 0.7 | retro-[2+2] cycloaddition |
| C[SiH2]C(C)/C=C/C(C)(C)O | -5.1 ± 0.7 | 89.8 ± 0.7 |  |


Start: Br[C@@]12C[Si@@H]1C2.[O-]C1=C2[S+]3OC23CN1

| product | reaction energy (kcal/mol) | barrier (kcal/mol) | kind |
|---|---|---|---|
| C=C(Br)C[SiH-]OC1=C2[S+]3OC23CN1 | -12.7 ± 0.9 | -1.4 ± 0.9 |  |
| C=C(Br)C[SiH]1OC2=C(S1)C(=O)CN2 | -134.2 ± 0.9 | 7.0 ± 0.9 |  |


Start: O=C=C1[C@@H](F)C[C@H]1F

| product | reaction energy (kcal/mol) | barrier (kcal/mol) | kind |
|---|---|---|---|
| O=C(F)C1=CCC1F | -15.2 ± 0.6 | 47.3 ± 0.6 | [1,3] shift of a group |
| F.O=C=C1C=CC1F | +20.7 ± 0.6 | 61.0 ± 0.6 | loss of hydrogen fluoride |


Start: CC(=N)OC1CCCCNC1

| product | reaction energy (kcal/mol) | barrier (kcal/mol) | kind |
|---|---|---|---|
| C=C=N.OC1CCCCNC1 | +38.3 ± 0.8 | 86.0 ± 0.8 |  |
| CC=N.O=CC1CCCCN1 | +19.1 ± 0.8 | 95.0 ± 0.8 |  |


Start: C1CNSC1.O=C1C/C1=C/O

| product | reaction energy (kcal/mol) | barrier (kcal/mol) | kind |
|---|---|---|---|
| C1CNSC1.O=CC1CC1=O | -14.1 ± 0.8 | 23.9 ± 0.8 | hydrogen shift, carried by another molecule |